Computed reactant, transition state and product (gas phase, electronic energies; ±0.03 eV)

CCSC(C)(F)C(=O)S → CCSC1(C)SC1=O.F (loss of hydrogen fluoride)

Start (Å)
C -0.679 -2.910 -0.058
C -0.757 -1.392 -0.060
S 0.927 -0.727 0.007
C 0.600 1.022 0.252
C 1.898 1.795 0.158
F 0.064 1.225 1.523
C -0.388 1.540 -0.811
O -0.065 1.596 -1.967
S -2.008 2.064 -0.322
H -0.216 -3.277 0.856
H -1.683 -3.326 -0.126
H -0.103 -3.275 -0.907
H -1.306 -1.031 0.809
H -1.247 -1.030 -0.962
H 1.708 2.836 0.414
H 2.619 1.382 0.860
H 2.287 1.735 -0.853
H -1.860 1.855 0.990

Saddle point (Å), 1.33 eV above the start
C -0.669 -2.915 -0.169
C -0.784 -1.400 -0.190
S 0.843 -0.706 0.206
C 0.608 0.954 0.086
C 1.826 1.813 0.154
F -0.097 1.434 1.823
C -0.541 1.484 -0.788
O -0.289 1.366 -1.974
S -1.920 2.121 -0.010
H -0.349 -3.276 0.808
H -1.642 -3.351 -0.388
H 0.038 -3.267 -0.918
H -1.486 -1.032 0.555
H -1.074 -1.030 -1.170
H 1.550 2.803 0.505
H 2.582 1.382 0.805
H 2.215 1.891 -0.861
H -1.024 1.808 1.327

Product (Å), 0.48 eV from the start
C -0.710 -2.766 -0.119
C -0.829 -1.287 -0.453
S 0.669 -0.456 0.131
C 0.346 1.259 -0.245
C 1.559 2.118 0.008
F 0.249 0.414 3.095
C -0.612 1.605 -1.293
O -0.835 1.578 -2.462
S -1.321 2.025 0.254
H -0.636 -2.919 0.957
H -1.592 -3.292 -0.478
H 0.166 -3.207 -0.590
H -1.688 -0.835 0.039
H -0.908 -1.129 -1.527
H 1.340 3.153 -0.244
H 1.837 2.063 1.060
H 2.392 1.765 -0.600
H 0.362 -0.007 2.272

Bond lengths, start to saddle to product (Å; atoms in order): C4-F6 1.39, 1.94, 3.45; S9-H18 1.34, 1.64, 3.32; C4-S9 2.87, 2.79, 1.90; F6-H18 2.09, 1.12, 0.93